[1,3] hydrogen shift, calculated reaction energy (electronic energies, gas phase; closed-shell steps only; from a machine-learned potential, ±3 kJ/mol)

(reaction energy; kJ/mol)
CC1CN(C)COC1=O | CC1=C(O)OCN(C)C1 | 69
COCc1c[nH]c(=O)nc1N | COCC1C=[NH+]C([O-])=NC1=N | 179
C/C=C(/CCC)C(N)=S | C/C=C(/CCC)C(=N)S | 47
CS(=O)c1c[nH]c(=O)nc1N | CS(=O)c1cnc(O)nc1N | -5
C#CSSC(N)=O | C#CSSC(=N)O | 52
N#Cc1c[nH]c(=O)nc1N | N#Cc1cnc(O)nc1N | -6